Isomers, calculated energies in kcal/mol (gas phase, electronic energies; best shapes found; ±0.8 kcal/mol)

isomer,energy
C=CC(=O)CC(Cl)CPSC,0
C=C(O)/C=C/C(Cl)CPSC,7
CSP1C[C@@H](Cl)C[C@@H]2O[C@H]2C1,13
CSPC[C@@H](Cl)C[C@H]1CC1=O,23
C#C[C@@H](O)C[C@H](Cl)CPSC,29
C=C1O[C@H]1C[C@H](Cl)CPSC,30